Isomers, calculated energies in eV (gas phase, no zero-point energy; best shapes found; machine-learned potential)

N#CC1(F)OCC(O[S-])=[S+]1  0.00
FC1=C=N/C(=[O+]\S[S-])CO1  1.49 ± 0.09
FC12[C]N=C(CO1)OSS2  1.89 ± 0.03
FC1=C=NC2(CO1)OSS2  2.00 ± 0.03

CC/C=C\C(=O)OC  0.00
COC1CCC(=O)C1  0.12 ± 0.01
CO[C@H]1CC(=O)[C@@H]1C  0.92 ± 0.01
CCC(C=C=O)OC  1.01 ± 0.01
CO[C@H]1[C@H](C)[C@H]1C=O  1.34 ± 0.01

FC(S)(Cl)CC=S  0.00
FCC(S)(Cl)C=S  0.11 ± 0.02
FS[C@H]1C[C@]1(S)Cl  0.88 ± 0.02

C[C@H](C=O)[C@H](C)CC(=O)F  0.00
CCC(CC=O)CC(=O)F  0.04 ± 0.03
C[C@H]1[C@@H](CC(=O)F)C[C@@H]1O  0.52 ± 0.03

CC1C=C(C(C)C)SC1  0.00
CSC1=C[C@H](C)C[C@@H]1C  0.11 ± 0.03
CC=C=C(SC)C(C)C  1.34 ± 0.03

CC(=O)Cc1cccs1  0.00
C=C(O)Cc1cccs1  0.47 ± 0.03
C=C([O-])CC1C=CC=[S+]1  2.86 ± 0.09

N#CCC(=O)CBr  0.00
N#C/C=C(\O)CBr  0.12 ± 0.02
C=C(O)C(Br)C#N  0.58 ± 0.02
N=C=CC(=O)CBr  0.79 ± 0.02
N#C[C@H]1C[C@]1(O)Br  0.84 ± 0.02

CC(=N)[C@H](O)[C@@H](C)F  0.00
C=C(N)[C@H](O)[C@@H](C)F  0.22 ± 0.02
C[C@@H](F)[C@H]1O[C@]1(C)N  0.65 ± 0.02

CCC(=O)C=C(C)C  0.00
C=C(C)/C=C(\O)CC  0.42 ± 0.01
C=C(C)[C@H]1[C@H](C)[C@H]1O  1.12 ± 0.01

CCC(=O)COC  0.00
CC/C(O)=C\OC  0.52 ± 0.01
CC/C(=C\O)OC  0.52 ± 0.01